Computed reactions, easiest found (gas phase, electronic energies; reactants and products apart; machine-learned potential)

reaction, barrier, reaction energy (eV)
[N-]=[N+]=CC[SiH3]>>C=C[SiH3].N#N,1.17 ± 0.02,-2.04 ± 0.02
[N-]=[N+]=CC[SiH3]>>C=C/N=N\[SiH3],1.60 ± 0.02,0.34 ± 0.02
[N-]=[N+]=CC[SiH3]>>N=N/C=C\[SiH3],2.26 ± 0.02,0.10 ± 0.02
[N-]=[N+]=CC[SiH3]>>N=N/C=C/[SiH3],2.38 ± 0.02,0.10 ± 0.02
C#CCSCO.ClC#CN1CO1>>C=O.N#CC1(Cl)C=C1CSCO,0.66 ± 0.09,-3.67 ± 0.04
C#CCSCO.ClC#CN1CO1>>OCSC=C=C/C(=C/Cl)N1CO1,1.35 ± 0.04,-2.43 ± 0.04